Computed reactions, easiest found (gas phase, no zero-point energy; reactants and products apart; closed-shell steps only; machine-learned potential)

reactant: C=CO/C(C)=N\CN
product: C=C.CC(=O)/N=C/N
barrier: 55 ± 2 kcal/mol
reaction energy: -10 ± 1 kcal/mol

reactant: C=CO/C(C)=N\CN
product: C=C=NCN.CC=O
barrier: 56 ± 1 kcal/mol
reaction energy: +20 ± 1 kcal/mol

reactant: C=CO/C(C)=N\CN
product: C=COC(C)=N.C=N
barrier: 63 ± 1 kcal/mol
reaction energy: +15 ± 1 kcal/mol

reactant: C=CO/C(C)=N\CN
product: C#C.CC(=O)NCN
barrier: 68 ± 1 kcal/mol
reaction energy: +12 ± 1 kcal/mol

reactant: CC(C)(C)OC1(F)CSON1
product: CC(C)(C)OC1=NOSC1.F
barrier: 39 ± 1 kcal/mol
reaction energy: +4 ± 1 kcal/mol

reactant: CC(C)(C)OC1(F)CSON1
product: CC(C)(C)OC1=CSON1.F
barrier: 48 ± 1 kcal/mol
reaction energy: +26 ± 1 kcal/mol

reactant: CC(C)(C)OC1(F)CSON1
product: C=C(C)C.OC1(F)CSON1
barrier: 56 ± 1 kcal/mol
reaction energy: +15 ± 1 kcal/mol

reactant: CC(C)(C)OC1(F)CSON1
product: CC(C)(C)O.FC1=NOSC1
barrier: 57 ± 1 kcal/mol
reaction energy: +15 ± 1 kcal/mol

reactant: CC(C)(C)OC1(F)CSON1
product: CC(C)(C)OC(F)(C=S)[NH2+][O-]
barrier: 66 ± 1 kcal/mol
reaction energy: +27 ± 1 kcal/mol

reactant: CSC1(C(N)[SiH3])CCC1
product: CS.NC([SiH3])=C1CCC1
barrier: 69 ± 1 kcal/mol
reaction energy: +18 ± 1 kcal/mol

reactant: CSC1(C(N)[SiH3])CCC1
product: CS[C@]1(CN)C[C@@H]([SiH3])C1
barrier: 99 ± 1 kcal/mol
reaction energy: -3 ± 1 kcal/mol

reactant: CSC1(C(N)[SiH3])CCC1
product: CSC1CCC1.N=C[SiH3]
barrier: 102 ± 1 kcal/mol
reaction energy: +24 ± 1 kcal/mol

reactant: C=C(CO)N=O.N#CC(N)=S
product: N#CC(=N)SCC(CO)N=O
barrier: 23 ± 1 kcal/mol
reaction energy: -9 ± 1 kcal/mol

reactant: C=C(CO)N=O.N#CC(N)=S
product: C=C(CO)NOSC(=N)C#N
barrier: 29 ± 1 kcal/mol
reaction energy: +3 ± 1 kcal/mol

reactant: C=C(CO)N=O.N#CC(N)=S
product: NC(=S)/C=N/C/C(=C\O)N=O
barrier: 38 ± 2 kcal/mol
reaction energy: -23 ± 1 kcal/mol

reactant: C=C1SCN1C.CC(C)(P)CN
product: [CH2-]/[N+](C)=C(/C)SNCC(C)(C)P
barrier: 46 ± 1 kcal/mol
reaction energy: +16 ± 1 kcal/mol

reactant: C=C/C(SC)=C(\N)N1CC1
product: C/C=C(/SC)C(=N)N1CC1
barrier: 29 ± 1 kcal/mol
reaction energy: -4 ± 1 kcal/mol

reactant: C[C@@H](Cl)[C@@]1(C)CN1
product: C=CC1(C)CN1.Cl
barrier: 57 ± 1 kcal/mol
reaction energy: +21 ± 1 kcal/mol

reactant: C[C@@H](Cl)[C@@]1(C)CN1
product: C/N=C(\C)C(C)Cl
barrier: 69 ± 1 kcal/mol
reaction energy: -10 ± 1 kcal/mol

reactant: C[C@@H](Cl)[C@@]1(C)CN1
product: C=C(CN)C(C)Cl
barrier: 70 ± 1 kcal/mol
reaction energy: -7 ± 1 kcal/mol

reactant: C[C@@H](Cl)[C@@]1(C)CN1
product: C.CC(Cl)C1=NC1
barrier: 107 ± 1 kcal/mol
reaction energy: +29 ± 1 kcal/mol

reactant: NC1=NCCC1(O)S
product: NC1=NCCC1=S.O
barrier: 43 ± 1 kcal/mol
reaction energy: +8 ± 1 kcal/mol

reactant: NC1=NCCC1(O)S
product: NC1=NCCC1=O.S
barrier: 45 ± 1 kcal/mol
reaction energy: +8 ± 1 kcal/mol

reactant: NC1=NCCC1(O)S
product: NC1=C(O)CC=N1.S
barrier: 55 ± 1 kcal/mol
reaction energy: +27 ± 1 kcal/mol

reactant: NC1=NCCC1(O)S
product: NC1=[NH+]CCC1([O-])S
barrier: 57 ± 1 kcal/mol
reaction energy: +24 ± 1 kcal/mol

reactant: NC1=NCCC1(O)S
product: N=C1NCCC1(O)S
barrier: 57 ± 1 kcal/mol
reaction energy: +4 ± 1 kcal/mol

reactant: NC1=NCCC1(O)S
product: NC1=NCC=C1O.S
barrier: 58 ± 1 kcal/mol
reaction energy: +17 ± 1 kcal/mol

reactant: NC1=NCCC1(O)S
product: NC1=C(S)CC=N1.O
barrier: 73 ± 1 kcal/mol
reaction energy: +15 ± 1 kcal/mol

reactant: C=C1C[C@@H]([C@@H](O)F)N1
product: C[C@]12C[C@H](N1)[C@H](F)O2
barrier: 41 ± 1 kcal/mol
reaction energy: -4 ± 1 kcal/mol

reactant: C=C1C[C@@H]([C@@H](O)F)N1
product: C=C1C/C(=C/O)N1.F
barrier: 58 ± 1 kcal/mol
reaction energy: +21 ± 1 kcal/mol

reactant: C=C1C[C@@H]([C@@H](O)F)N1
product: C=C1C/C(=C\F)N1.O
barrier: 86 ± 1 kcal/mol
reaction energy: +25 ± 1 kcal/mol

reactant: C=C1C[C@@H]([C@@H](O)F)N1
product: C=C1CCN1.O=CF
barrier: 89 ± 1 kcal/mol
reaction energy: +12 ± 1 kcal/mol

reactant: C[C@@H]1C(C(=O)O)=C1[C@@H](C)N
product: C=CC(=C=C(O)O)C(C)N
barrier: 46 ± 1 kcal/mol
reaction energy: +12 ± 1 kcal/mol

reactant: C[C@@H]1C(C(=O)O)=C1[C@@H](C)N
product: C[C@@H]1C=C1[C@@H](C)N.O=C=O
barrier: 66 ± 1 kcal/mol
reaction energy: -2 ± 1 kcal/mol

reactant: C[C@@H]1C(C(=O)O)=C1[C@@H](C)N
product: C=CC1=C(C(=O)O)C1C.N
barrier: 70 ± 1 kcal/mol
reaction energy: +14 ± 1 kcal/mol

reactant: C[C@@H]1C(C(=O)O)=C1[C@@H](C)N
product: CC1=C(C(C)N)C1=C(O)O
barrier: 73 ± 1 kcal/mol
reaction energy: +33 ± 1 kcal/mol

reactant: C[C@@H]1C(C(=O)O)=C1[C@@H](C)N
product: CC1=C(C(C)N)C1=C=O.O
barrier: 86 ± 1 kcal/mol
reaction energy: +48 ± 1 kcal/mol

reactant: C[C@@H]1C(C(=O)O)=C1[C@@H](C)N
product: C.C/C(N)=C1C=C/1C(=O)O
barrier: 94 ± 1 kcal/mol
reaction energy: +29 ± 1 kcal/mol

reactant: C=C(O)N(C)[SiH2]C
product: C=C([O-])[NH+](C)[SiH2]C
barrier: 40 ± 1 kcal/mol
reaction energy: +23 ± 1 kcal/mol

reactant: C=C(O)N(C)[SiH2]C
product: C=C=O.CN[SiH2]C
barrier: 41 ± 1 kcal/mol
reaction energy: +20 ± 1 kcal/mol

reactant: C=C(O)N(C)[SiH2]C
product: C[SiH2]N(C)C(C)=O
barrier: 44 ± 1 kcal/mol
reaction energy: -23 ± 1 kcal/mol

reactant: CNC(C)CO
product: C=C(C)NC.O
barrier: 76 ± 1 kcal/mol
reaction energy: +6 ± 1 kcal/mol

reactant: CNC(C)CO
product: C=O.CCNC
barrier: 100 ± 1 kcal/mol
reaction energy: +23 ± 1 kcal/mol

reactant: CNC(C)CO
product: CNCCCO
barrier: 123 ± 1 kcal/mol
reaction energy: +5 ± 1 kcal/mol